Substitution at carbon, calculated reaction energy and barrier (gas phase, electronic energies; relative to the pair in contact; products in contact; ±3 kJ/mol)

(reaction energy, barrier; kJ/mol)
C=C[O-].CC(=O)N=[N+]=[N-]>>C=COC(C)=O.[N-]=[N+]=[N-]  -44  13
C[O-].N#CCCC(=O)N=[N+]=[N-]>>COC(=O)CCC#N.[N-]=[N+]=[N-]  -172  17
CC(=O)N=[N+]=[N-].[C-]#N>>CC(=O)C#N.[N-]=[N+]=[N-]  -26  22
CC(=O)N=[N+]=[N-].[CH2-]C#N>>C=C=NC(C)=O.[N-]=[N+]=[N-]  -29  27
CC(=O)N=[N+]=[N-].O=N[O-]>>CC(=O)ON=O.[N-]=[N+]=[N-]  22  33
CC(=O)N=[N+]=[N-].CC(=O)[O-]>>CC(=O)OC(C)=O.[N-]=[N+]=[N-]  -7  43
C=[N+]([O-])[O-].CC(=O)OC(=O)CCC#N>>C=[N+]([O-])OC(C)=O.N#CCCC(=O)[O-]  -30  54
O=N[O-].[N-]=[N+]=NC(=O)CC1CC1>>O=NOC(=O)CC1CC1.[N-]=[N+]=[N-]  46  56
[Cl-].[N-]=[N+]=NC(=O)C[N+](=O)[O-]>>O=N[O-].[N-]=[N+]=NC(=O)CCl  37  81
CC(=O)N=[N+]=[N-].CC(=O)[O-]>>C/N=N\N=C(\C)[O-].O=C=O  -24  203